Computed barriers and reaction energies (electronic energies, gas phase; products apart; closed-shell steps only; from a machine-learned potential)

reactant: CC(=O)[NH:1]NC(C)=[O:2]
product: C/C(=[NH+]/[N:1]=C(/C)[O-])[OH:2]
bonds: broken N1-H3; formed O2-H3
barrier: 19 ± 1 kcal/mol
reaction energy: 14 ± 1 kcal/mol

reactant: C[C:3](NNC([CH3:1])=[O:2])=[O:4]
product: C[C:3]1([OH:4])NNC(=[CH2:1])[O:2]1
bonds: broken C1-H5; formed O2-C3, O4-H5
barrier: 58 ± 1 kcal/mol
reaction energy: 31 ± 1 kcal/mol

reactant: CC(=O)NNC([CH3:1])=[O:2]
product: CC(=O)NNC(=[CH2:1])[OH:2]
bonds: broken C1-H3; formed O2-H3
barrier: 69 ± 1 kcal/mol
reaction energy: 24 ± 1 kcal/mol

reactant: CC(=O)N[NH:1][C:2](=O)[CH3:3]
product: CC(=O)N[NH2:1].O=[C:2]=[CH2:3]
bonds: broken N1-C2, C3-H4; formed N1-H4
barrier: 76 ± 1 kcal/mol
reaction energy: 38 ± 1 kcal/mol

reactant: C=C(N(C)O)[CH:1]([NH2:2])[O:3]C#[N:4]
product: C(=[O:3])=[NH:4].C=C(N(C)O)[CH:1]=[NH:2]
bonds: broken C1-O3, N2-H5; formed N4-H5
barrier: 11 ± 1 kcal/mol
reaction energy: -8 ± 1 kcal/mol

reactant: CC[CH:1]([SH:2])[O:3]N=[S:4]
product: CC[CH:1]=[S:2].N(=[O:3])[SH:4]
bonds: broken C1-O3, S2-H5; formed S4-H5
barrier: 30 ± 1 kcal/mol
reaction energy: 14 ± 1 kcal/mol

reactant: CCC(O[N:2]=S)[SH:1]
product: CCC(O[NH+:2]=S)[S-:1]
bonds: broken S1-H3; formed N2-H3
barrier: 31 ± 2 kcal/mol
reaction energy: 30 ± 2 kcal/mol

reactant: CC[CH:1]([SH:2])[O:3][N:4]=S
product: CC[CH:1]=[O:3].S=[N:4][SH:2]
bonds: broken C1-S2, O3-N4; formed S2-N4
barrier: 35 ± 1 kcal/mol
reaction energy: -7 ± 1 kcal/mol

reactant: CCC(S)[O:1][N:2]=[S:3]
product: CCC(S)[O:1][S:3]#[N:2]
bonds: broken O1-N2; formed O1-S3
barrier: 37 ± 2 kcal/mol
reaction energy: -23 ± 1 kcal/mol

reactant: CCC(O[N:2]=[S:3])[SH:1]
product: CCC1O[NH:2][S:3][S:1]1
bonds: broken S1-H4; formed S1-S3, N2-H4
barrier: 39 ± 1 kcal/mol
reaction energy: -15 ± 1 kcal/mol

reactant: CC[CH:1]([SH:2])[O:3]N=S
product: CC[CH:1]=[S:2].S=N[OH:3]
bonds: broken C1-O3, S2-H4; formed O3-H4
barrier: 48 ± 1 kcal/mol
reaction energy: 17 ± 1 kcal/mol

reactant: C1C[CH:2]([SH:1])[CH2:3]S1
product: C1C[CH:2]=[CH:3]S1.[SH2:1]
bonds: broken S1-C2, C3-H4; formed S1-H4
barrier: 68 ± 1 kcal/mol
reaction energy: 20 ± 1 kcal/mol

reactant: C1C[S:3][CH2:4][CH:2]1[SH:1]
product: C(C[SH:3])[C:2]([SH:1])=[CH2:4]
bonds: broken S1-H5, C2-H6, S3-C4; formed S1-H6, S3-H5
barrier: 71 ± 2 kcal/mol
reaction energy: 17 ± 1 kcal/mol

reactant: C1SC[CH2:3][CH:2]1[SH:1]
product: C1SC[CH:3]=[CH:2]1.[SH2:1]
bonds: broken S1-C2, C3-H4; formed S1-H4
barrier: 72 ± 1 kcal/mol
reaction energy: 20 ± 1 kcal/mol

reactant: C1C[CH:2]([SH:1])[CH2:3]S1
product: C(C[CH:2]=[S:1])S[CH3:3]
bonds: broken S1-H4, C2-C3; formed C3-H4
barrier: 80 ± 1 kcal/mol
reaction energy: 19 ± 1 kcal/mol

reactant: C1SC[CH2:3][CH:2]1[SH:1]
product: C(SC[CH3:3])[CH:2]=[S:1]
bonds: broken S1-H4, C2-C3; formed C3-H4
barrier: 82 ± 1 kcal/mol
reaction energy: 18 ± 1 kcal/mol

reactant: C1C[CH:2]([SH:1])CS1
product: C1C[C:2](=[S:1])CS1.[H:3][H:4]
bonds: broken S1-H3, C2-H4; formed H3-H4
barrier: 86 ± 1 kcal/mol
reaction energy: 32 ± 1 kcal/mol